Calculated reaction energies (gas phase, no zero-point energy; ±0.5 kcal/mol)

reactant: NOC1=C(O)OO1
product: NOC(=O)C(=O)O
reaction energy: -122.9 kcal/mol